Calculated reactions, lowest barriers found (electronic energies, gas phase; products apart; closed-shell steps only; machine-learned potential)

From CC/C=C/C(=O)Cc1ccc(N)cc1
1. CC/C=C/C(=O)CC1=CCC(=N)C=C1; energy change 109 ± 4 kJ/mol   Ea = 372 ± 4 kJ/mol


From CC(=O)N/C=C\C(=O)CCN
1. CC(=O)/N=C/C=C(\O)CCN; energy change 54 ± 3 kJ/mol   Ea = 67 ± 3 kJ/mol
2. CC(=O)O/C(=C\C=N)CCN; energy change 97 ± 3 kJ/mol   Ea = 262 ± 3 kJ/mol
3. C=N.CC(=O)/C=C\NC(C)=O; energy change 94 ± 3 kJ/mol   Ea = 333 ± 9 kJ/mol


From CC(=O)/C=C\CC(=O)O
1. C/C(O)=C/C=C/C(=O)O; energy change 12 ± 2 kJ/mol   Ea = 113 ± 2 kJ/mol
2. C/C(O)=C/C=C\C(=O)O; energy change 18 ± 2 kJ/mol   Ea = 125 ± 2 kJ/mol
3. CC1=C[C@H]2C[C@@](O)(O1)O2; energy change 126 ± 2 kJ/mol   Ea = 205 ± 2 kJ/mol
4. C=C/C=C(/C)OC(=O)O; energy change 37 ± 2 kJ/mol   Ea = 209 ± 2 kJ/mol
5. C=C(O)/C=C\CC(=O)O; energy change 51 ± 2 kJ/mol   Ea = 287 ± 2 kJ/mol
6. C/C=C\C(C)=O.O=C=O; energy change -20 ± 2 kJ/mol   Ea = 306 ± 2 kJ/mol


From O=C(/C=C\F)CC1CC1
1. OC(=C=CF)CC1CC1; energy change 107 ± 3 kJ/mol   Ea = 282 ± 3 kJ/mol
2. CC/C=C/C(=O)/C=C\F; energy change -36 ± 3 kJ/mol   Ea = 324 ± 9 kJ/mol


From CC(=O)/C=C/C(C)(C)C
1. CC1=CC(C(C)(C)C)O1; energy change 102 ± 2 kJ/mol   Ea = 211 ± 2 kJ/mol
2. C=C(O)/C=C/C(C)(C)C; energy change 45 ± 2 kJ/mol   Ea = 281 ± 2 kJ/mol
3. CC(O)=C=CC(C)(C)C; energy change 108 ± 2 kJ/mol   Ea = 293 ± 2 kJ/mol
4. C=C(C)C.C=CC(C)=O; energy change 108 ± 2 kJ/mol   Ea = 322 ± 8 kJ/mol
5. CC(C)(C)CC1CC1=O; energy change 116 ± 2 kJ/mol   Ea = 330 ± 2 kJ/mol
6. CC(C)(C)C1CC(=O)C1; energy change 28 ± 2 kJ/mol   Ea = 349 ± 2 kJ/mol
7. C/C(O)=C\C1CC1(C)C; energy change 82 ± 2 kJ/mol   Ea = 401 ± 2 kJ/mol


From CC(=O)OCC(=O)/C=C/B(O)O
1. C[C@]12OCC(=C[C@H](B(O)O)O1)O2; energy change 169 ± 4 kJ/mol   Ea = 289 ± 4 kJ/mol
2. C=CC(=O)COC(C)=O.O=BO; energy change 109 ± 4 kJ/mol   Ea = 293 ± 4 kJ/mol
3. C=C=O.O=C(/C=C/B(O)O)CO; energy change 174 ± 4 kJ/mol   Ea = 306 ± 4 kJ/mol
4. CC(=O)/[O+]=C\C(=O)CC=[B-](O)O; energy change 236 ± 9 kJ/mol   Ea = 308 ± 4 kJ/mol
5. CC(=O)OCC(O)=C=CB(O)O; energy change 76 ± 4 kJ/mol   Ea = 319 ± 4 kJ/mol
6. CC(=O)O/C=C(O)/C=C/B(O)O; energy change 24 ± 4 kJ/mol   Ea = 328 ± 4 kJ/mol